Computed reactions, easiest found (gas phase, electronic energies; reactants and products apart; closed-shell steps only)

BC.C1CC1C1CO1

| product | barrier (kJ/mol) | reaction energy (kJ/mol) |
|---|---|---|
| CBC(OC)C1CC1 | 136 ± 2 | -129 ± 2 |
| CBCCCC1CO1 | 141 ± 2 | -163 ± 2 |
| BC.O=CCC1CC1 | 233 ± 2 | -87 ± 2 |

C=C[C@H]1O[C@@H]1c1ccc(OC)cc1

| product | barrier (kJ/mol) | reaction energy (kJ/mol) |
|---|---|---|
| C/C=C\C(=O)c1ccc(OC)cc1 | 241 ± 2 | -113 ± 2 |

C=C/N=C/C=O.O/C=N/CPS

| product | barrier (kJ/mol) | reaction energy (kJ/mol) |
|---|---|---|
| CC(/N=C/C=O)N(C=O)CPS | 138 ± 4 | -122 ± 4 |
| O=C/C=N/CCC(O)/N=C/PS | 159 ± 4 | -43 ± 4 |

N[C@H]1O[C@H]1S

| product | barrier (kJ/mol) | reaction energy (kJ/mol) |
|---|---|---|
| NC(S)C=O | 107 ± 2 | -75 ± 1 |
| NCC(=O)S | 130 ± 2 | -112 ± 1 |
| NC(O)C=S | 137 ± 1 | -54 ± 1 |
| NC(=O)CS | 216 ± 8 | -165 ± 1 |
| [NH3+][CH-]OC=S | 229 ± 2 | 180 ± 2 |
| N=CC(O)S | 251 ± 2 | -57 ± 1 |

C#N.Cc1ccc(C2CO2)cc1

| product | barrier (kJ/mol) | reaction energy (kJ/mol) |
|---|---|---|
| CC1=C[C@H]2N=C[C@@H]1C=C2[C@H]1CO1 | 184 ± 4 | 91 ± 4 |
| C[C@@]12C=C[C@@]([C@H]3CO3)(C=C1)C=N2 | 186 ± 4 | 99 ± 4 |
| CC1=CCC([C@H]2CO2)=C[C@H]1C#N | 223 ± 4 | 22 ± 4 |

COCC1CO1.c1cc[nH]c1

| product | barrier (kJ/mol) | reaction energy (kJ/mol) |
|---|---|---|
| COCC(CO)n1cccc1 | 216 ± 3 | -133 ± 3 |
| COC[C@H]1CO[C@@H]2C=C[C@H]1N2 | 260 ± 3 | -72 ± 3 |
| C1=C[C@H](COC[C@H]2CO2)NC1 | 279 ± 3 | 15 ± 3 |
| COC[C@]1([C@@H]2C=CCN2)CO1 | 281 ± 3 | 5 ± 3 |
| COC[C@H]1O[C@H]1[C@@H]1C=CCN1 | 286 ± 3 | 11 ± 3 |
| C1=C[C@H](COC[C@@H]2CO2)NC1 | 291 ± 3 | 16 ± 3 |
| COC[C@H]1O[C@H]1[C@H]1C=CCN1 | 291 ± 3 | 14 ± 3 |
| CO.c1cc(CC2CO2)c[nH]1 | 373 ± 4 | -41 ± 3 |